Computed reactions, easiest found (electronic energies, gas phase; reactants and products apart; ±0.03 eV)

**Br.COC(=O)/C=C/C(C)(C)C**

| product | barrier (eV) | reaction energy (eV) |
|---|---|---|
| COC(=O)CC(Br)C(C)(C)C | 1.34 | -0.80 |
| COC(=O)C(Br)CC(C)(C)C | 1.74 | -0.59 |

**Br.C=C(C)/C=C/C(=O)OC**

| product | barrier (eV) | reaction energy (eV) |
|---|---|---|
| C=C(C)/C=C/C(O)(Br)OC | 0.83 | 0.35 |
| COC(=O)C(Br)C=C(C)C | 0.99 | -0.57 |
| COC(=O)/C=C/C(C)(C)Br | 1.25 | -0.76 |
| C=C(C)C(Br)CC(=O)OC | 1.37 | -0.65 |
| COC(=O)/C=C/C(C)CBr | 1.76 | -0.64 |

**Br.COC(=O)/C=C/C(=O)OC**

| product | barrier (eV) | reaction energy (eV) |
|---|---|---|
| COC(=O)/C=C/C(O)(Br)OC | 0.77 | 0.27 |
| CO.COC(=O)/C=C/C(=O)Br | 1.22 | 0.60 |
| COC(=O)CC(Br)C(=O)OC | 1.81 | -0.80 |
| C=CC(=O)OC.COC(=O)Br | 2.78 | 0.37 |

**Br.COC(=O)/C=C/CC(C)=O**

| product | barrier (eV) | reaction energy (eV) |
|---|---|---|
| COC(O)(Br)/C=C/CC(C)=O | 0.66 | 0.31 |
| COC(=O)CC(Br)CC(C)=O | 1.45 | -0.89 |
| COC(=O)C(Br)CCC(C)=O | 1.81 | -0.75 |
| C/C=C/C(=O)OC.CC(=O)Br | 2.14 | -0.16 |